Calculated reactions, lowest barriers found (gas phase, no zero-point energy; relative to separate molecules; products apart, ions in contact; closed-shell steps only)

{"reactant": "C[C@H]1[C@H]2C[C@H](O2)[C@@]1(O)F", "reactions_kcal_mol": [{"product": "C[C@@H]1C(=O)[C@@H]2C[C@H]1O2.F", "reaction_energy": 10, "barrier": 42, "error": 1, "type": "loss of hydrogen fluoride"}, {"product": "C=C[C@H](C)[C@](O)(F)C=O", "reaction_energy": -9, "barrier": 51, "error": 1}, {"product": "C=C[C@@](O)(F)[C@@H](C)C=O", "reaction_energy": -11, "barrier": 57, "error": 2}]}


{"reactant": "CC(=O)OCCC([SiH3])Cl", "reactions_kcal_mol": [{"product": "C[C@H]1OCC[C@@H](Cl)[SiH2]O1", "reaction_energy": -24, "barrier": 46, "error": 1}, {"product": "CC=O.ClC1CCO[SiH2]1", "reaction_energy": -3, "barrier": 48, "error": 1, "type": "loss of acetaldehyde"}, {"product": "CC(=O)OCCC[SiH2]Cl", "reaction_energy": -40, "barrier": 52, "error": 1}, {"product": "C=CC([SiH3])Cl.CC(=O)O", "reaction_energy": 16, "barrier": 54, "error": 1, "type": "loss of acetic acid"}, {"product": "CC(=O)OC/C=C/[SiH3].Cl", "reaction_energy": 17, "barrier": 57, "error": 1, "type": "loss of hydrogen chloride"}, {"product": "CC(=O)OCCC=[SiH2].Cl", "reaction_energy": 36, "barrier": 73, "error": 2, "type": "loss of hydrogen chloride"}, {"product": "C=C(O)OCCC([SiH3])Cl", "reaction_energy": 26, "barrier": 76, "error": 1, "type": "[1,3] hydrogen shift"}]}


{"reactant": "C#C[C@H]1N[C@H]2OCCC2=C1F", "reactions_kcal_mol": [{"product": "C#CC1N=CC(CCO)=C1F", "reaction_energy": -5, "barrier": 60, "error": 1}, {"product": "C#C[C@H]1NC=C(CC=O)[C@@H]1F", "reaction_energy": -12, "barrier": 62, "error": 1}, {"product": "C#C/C(N)=C(\\F)C1=COCC1", "reaction_energy": -4, "barrier": 67, "error": 1}, {"product": "C#C/C=N/C1OCC/C1=C\\F", "reaction_energy": 3, "barrier": 75, "error": 1}, {"product": "C#C[C@H]1N[C@@H](O)C(C=C)=C1F", "reaction_energy": -4, "barrier": 86, "error": 1}]}


{"reactant": "CC(C[SiH3])CNSP", "reactions_kcal_mol": [{"product": "CC(CN)C[SiH3].P=S", "reaction_energy": 7, "barrier": 34, "error": 1}, {"product": "CC(C=N)C[SiH3].PS", "reaction_energy": 7, "barrier": 77, "error": 1}]}


{"reactant": "C=C(C#N)CC(C)[O-]", "reactions_kcal_mol": [{"product": "CC1C[C-](C#N)CO1", "reaction_energy": -2, "barrier": 9, "error": 1, "type": "ring closure (ring of 5)"}, {"product": "[CH-]=C(C#N)CC(C)O", "reaction_energy": 7, "barrier": 10, "error": 1, "type": "[1,5] hydrogen shift"}, {"product": "C=C([CH2-])C#N.CC=O", "reaction_energy": 11, "barrier": 12, "error": 1, "type": "dissociation"}, {"product": "C=C(C#N)[CH-]C(C)O", "reaction_energy": 0, "barrier": 30, "error": 1, "type": "[1,3] hydrogen shift"}, {"product": "C=C([O-])C#N.C=CC", "reaction_energy": -7, "barrier": 42, "error": 1, "type": "loss of propene"}, {"product": "C=C(C#N)CC([CH2-])O", "reaction_energy": 27, "barrier": 43, "error": 1, "type": "[1,3] hydrogen shift"}, {"product": "C=[C-]C#N.CC1CO1", "reaction_energy": 42, "barrier": 51, "error": 1}, {"product": "C=C(C#N)C[C-](C)O", "reaction_energy": 32, "barrier": 58, "error": 1, "type": "[1,2] hydrogen shift"}]}


{"reactant": "C#CCCCC(Cl)CC(C)=O", "reactions_kcal_mol": [{"product": "C=C=C.C=CC(Cl)CC(C)=O", "reaction_energy": 26, "barrier": 60, "error": 1}, {"product": "C#CCCCC(=C)Cl.CC=O", "reaction_energy": 29, "barrier": 81, "error": 1, "type": "loss of acetaldehyde"}, {"product": "C=C1C[C@H]1C[C@@H](Cl)CC(C)=O", "reaction_energy": 6, "barrier": 86, "error": 2}, {"product": "C#CCCCC(C)Cl.C=C=O", "reaction_energy": 28, "barrier": 93, "error": 1, "type": "loss of ketene"}, {"product": "C.C#CCCCC(Cl)C=C=O", "reaction_energy": 28, "barrier": 99, "error": 1, "type": "loss of methane"}]}


{"reactant": "C[C@H]1N(C)N[C@]1(O)[C@H](C)N", "reactions_kcal_mol": [{"product": "C[C@H](N)C(=O)[C@@H](C)N(C)N", "reaction_energy": -7, "barrier": 41, "error": 1}]}


{"reactant": "C1=NC=CCN=1.C[C@H]1O[C@@H](O)S1", "reactions_kcal_mol": [{"product": "C[C@@H](OC=O)S[C@@H]1CCN=C=N1", "reaction_energy": -42, "barrier": 36, "error": 1}]}


{"reactant": "C/C(Cl)=C(\\S)CCO", "reactions_kcal_mol": [{"product": "C=C(S)C(C)Cl.C=O", "reaction_energy": 21, "barrier": 47, "error": 1, "type": "loss of formaldehyde"}, {"product": "CC(Cl)C(=S)CCO", "reaction_energy": 0, "barrier": 52, "error": 1}, {"product": "C=C/C(S)=C(/C)Cl.O", "reaction_energy": 10, "barrier": 67, "error": 1, "type": "loss of water"}, {"product": "CC(O)(Cl)C1(S)CC1", "reaction_energy": 0, "barrier": 80, "error": 1}]}


{"reactant": "C=CCC(C)(N)OC(=C)N", "reactions_kcal_mol": [{"product": "C=CCC(C)=N.CC(N)=O", "reaction_energy": -13, "barrier": 21, "error": 1}, {"product": "C=C(N)O.C=CCC(C)=N", "reaction_energy": 11, "barrier": 34, "error": 1}, {"product": "C=C(N)OC(C)=N.C=CC", "reaction_energy": 11, "barrier": 52, "error": 1, "type": "loss of propene"}, {"product": "C=C(N)O[C@]1(C)C[C@H](C)N1", "reaction_energy": 2, "barrier": 93, "error": 1}]}


{"reactant": "C=C(CC([O-])c1cccs1)C1CC1", "reactions_kcal_mol": [{"product": "C=C(CC(O)c1[c-]ccs1)C1CC1", "reaction_energy": 17, "barrier": 24, "error": 1, "type": "[1,4] hydrogen shift"}, {"product": "c1csc(C2C[C-](C3CC3)CO2)c1", "reaction_energy": 25, "barrier": 33, "error": 1, "type": "ring closure (ring of 5)"}, {"product": "C=C1C[C@H](c2cccs2)OC[C@H]1[CH2-]", "reaction_energy": 24, "barrier": 37, "error": 1, "type": "shift of a group"}]}


{"reactant": "CCS[C@]1(SBr)C[C@@H]1C", "reactions_kcal_mol": [{"product": "CCSC(=S)C(C)CBr", "reaction_energy": -17, "barrier": 51, "error": 2}, {"product": "C=CC[C-](SBr)[SH+]CC", "reaction_energy": 35, "barrier": 52, "error": 1}, {"product": "CCSC1=CC1C.SBr", "reaction_energy": 49, "barrier": 66, "error": 1}, {"product": "CCSC1=C(C)C1.SBr", "reaction_energy": 47, "barrier": 67, "error": 1}]}